Calculated reactions and barriers (gas phase, no zero-point energy; reactants and products apart)

reactant: C1=CC=C=[C:2]2CO[C:1]=12
product: C1#[C:1]OC[C:2]#C/C=C\1
bonds: broken C1–C2
barrier: 6.7 ± 2.0 kcal/mol
reaction energy: -12.2 ± 2.0 kcal/mol

* * *

reactant: CO[Si]1([OH:3])C=C1.FC[CH:2]=[NH:1]
product: CO[Si]1([O:3][CH:2](CF)[NH2:1])C=C1
bonds: broken O3–H4; formed N1–H4, C2–O3
barrier: 29.6 ± 0.8 kcal/mol
reaction energy: -14.7 ± 0.7 kcal/mol

reactant: CO[Si]1(O)[CH:3]=[CH:4]1.F[CH2:2]C=[NH:1]
product: CO[Si@@]1(O)[CH2:3][C@H:4]1[NH:1]/C=[CH:2]\F
bonds: broken C2–H5; formed N1–C4, H5–C3
barrier: 40.6 ± 0.7 kcal/mol
reaction energy: -15.7 ± 0.7 kcal/mol

* * *

reactant: CC([CH2:3][CH:2](N)C#[CH:1])=[O:4]
product: CC(=[CH2:3])[O:4][CH:1]=C=[CH:2]N
bonds: broken C2–C3; formed C1–O4
barrier: 49.7 ± 0.6 kcal/mol
reaction energy: 18.4 ± 0.6 kcal/mol

reactant: C#CC([NH2:1])[CH2:2]C(C)=[O:3]
product: C#CC([NH2:1])/[CH:2]=C(/C)[OH:3]
bonds: broken N1–H4, C2–H5; formed N1–H5, O3–H4
barrier: 50.0 ± 0.6 kcal/mol
reaction energy: 6.8 ± 0.6 kcal/mol

reactant: C#CC(N)[CH2:1]C(C)=[O:2]
product: C#CC(N)/[CH:1]=C(\C)[OH:2]
bonds: broken C1–H3; formed O2–H3
barrier: 67.8 ± 0.6 kcal/mol
reaction energy: 13.4 ± 0.6 kcal/mol

reactant: C#C[CH:1](N)C[C:2](C)=[O:3]
product: C#C[C@@:1]1(N)C[C@:2]1(C)[OH:3]
bonds: broken C1–H4; formed C1–C2, O3–H4
barrier: 71.6 ± 2.1 kcal/mol
reaction energy: 17.3 ± 0.6 kcal/mol

reactant: C#CC(N)CC([CH3:1])=[O:2]
product: C#CC(N)CC(=[CH2:1])[OH:2]
bonds: broken C1–H3; formed O2–H3
barrier: 72.0 ± 0.6 kcal/mol
reaction energy: 14.5 ± 0.6 kcal/mol

reactant: C#C[CH:1]([NH2:2])[CH2:3]C(C)=O
product: C#C[CH:1]=[NH:2].CC(=O)[CH3:3]
bonds: broken C1–C3, N2–H4; formed C3–H4
barrier: 105.3 ± 0.6 kcal/mol
reaction energy: 19.9 ± 0.6 kcal/mol

* * *

reactant: CCC(C)(F)[OH:3].C[C:1]1=[C:2](N)C1N
product: CC[C@@](C)(F)[O:3][C@@:1]1(C)[C@H](N)[C@@H:2]1N
bonds: broken O3–H4; formed C1–O3, C2–H4
barrier: 54.3 ± 0.8 kcal/mol
reaction energy: -28.6 ± 0.8 kcal/mol

* * *

reactant: C[C:3](C(S)C(=N)C([CH3:1])=[O:2])=[O:4]
product: C[C@:3]1([OH:4])[C@@H](S)C(=N)C(=[CH2:1])[O:2]1
bonds: broken C1–H5; formed O2–C3, O4–H5
barrier: 51.1 ± 0.7 kcal/mol
reaction energy: 4.6 ± 0.7 kcal/mol

reactant: CC(=O)C(S)[C:3](=N)[C:2](=O)[CH3:1]
product: CC(=O)C(S)[CH:3]=N.O=[C:2]=[CH2:1]
bonds: broken C1–H4, C2–C3; formed C3–H4
barrier: 86.8 ± 0.7 kcal/mol
reaction energy: 32.8 ± 0.7 kcal/mol

* * *

reactant: C[S+:3]([CH2-:2])[CH3:4].NC[OH:1]
product: C[S:3][CH2:2][O:1]CN.[CH4:4]
bonds: broken O1–H5, S3–C4; formed O1–C2, H5–C4
barrier: 44.4 ± 0.5 kcal/mol
reaction energy: -47.0 ± 0.5 kcal/mol